Isomers, calculated energies in kcal/mol (gas phase, electronic energies; best shapes found; ±0.6 kcal/mol)

isomer,energy
NNC=S,0
N/N=C/S,9
N=NCS,15
NN1CS1,28
[NH3+]N1[CH-]S1,88

isomer,energy
C=C(C)/C(CCN)=C(\[SiH3])S,0
CC(C)=C(CCN)C([SiH3])=S,2
C[C@@H]1C[C@@]2([SiH3])S[C@@]12CCN,2
C/C(=C\CCN)CC([SiH3])=S,4
CC1=C(CCN)C([SiH3])(S)C1,5
CC1=C(CCN)[SH+][C-]([SiH3])C1,34

isomer,energy
C=CC(=O)CNN=O,0
C=CC1=NOCNO1,29
C=C/C(=N/O)ON=C,35
C=C/C(C[NH+]=O)=N/[O-],56
C=CC1(N=O)CNO1,65

isomer,energy
CC[C@@H](N)[C@](C)(F)CS,0
CC[C@@H](N)C[C@](C)(F)S,2
CCC(NS)C(C)(C)F,11